Easiest reactions found, calculated (gas phase, electronic energies; products apart; closed-shell steps only; ±0.8 kcal/mol)

reactant: N#CCC(=S)NCO
product: C=O.N#CCC(=N)S
barrier: 36 kcal/mol
reaction energy: +32 kcal/mol

reactant: N#CCC(=S)NCO
product: N#CC/C(S)=N\CO
barrier: 44 kcal/mol
reaction energy: +18 kcal/mol

reactant: N#CCC(=S)NCO
product: N#C/C=C(/S)NCO
barrier: 53 kcal/mol
reaction energy: +14 kcal/mol

reactant: N#CCC(=S)NCO
product: N#CC/C([S-])=N/C[OH2+]
barrier: 55 kcal/mol
reaction energy: +53 kcal/mol

reactant: N#CCC(=S)NCO
product: C=C=N.OCN=C=S
barrier: 64 kcal/mol
reaction energy: +45 kcal/mol

reactant: N#CCC(=S)NCO
product: C=O.N#CCC(N)=S
barrier: 65 kcal/mol
reaction energy: +20 kcal/mol

reactant: N#CCC(=S)NCO
product: N#CC/C(S)=N/CO
barrier: 78 kcal/mol
reaction energy: +15 kcal/mol

---

reactant: C/C(Br)=C\C(=O)C(F)N(C)O
product: C=C(Br)/C=C(\O)C(F)N(C)O
barrier: 32 kcal/mol
reaction energy: +10 kcal/mol

reactant: C/C(Br)=C\C(=O)C(F)N(C)O
product: C/N=C(\F)C(=O)/C=C(\C)Br.O
barrier: 61 kcal/mol
reaction energy: -29 kcal/mol

reactant: C/C(Br)=C\C(=O)C(F)N(C)O
product: C=NC(F)C(=O)/C=C(\C)Br.O
barrier: 61 kcal/mol
reaction energy: -21 kcal/mol

reactant: C/C(Br)=C\C(=O)C(F)N(C)O
product: C/C(Br)=C\C(O)=C(/F)N(C)O
barrier: 72 kcal/mol
reaction energy: +10 kcal/mol

reactant: C/C(Br)=C\C(=O)C(F)N(C)O
product: CC(Br)=C=C(O)C(F)N(C)O
barrier: 75 kcal/mol
reaction energy: +24 kcal/mol

---

reactant: CC[C@](Cl)(C[C@H](C)N)C(C)=S
product: C=C(S)[C@](Cl)(CC)C[C@H](C)N
barrier: 59 kcal/mol
reaction energy: +5 kcal/mol

reactant: CC[C@](Cl)(C[C@H](C)N)C(C)=S
product: CC[C@]1(Cl)C[C@H](C)NS[C@@H]1C
barrier: 59 kcal/mol
reaction energy: -9 kcal/mol

reactant: CC[C@](Cl)(C[C@H](C)N)C(C)=S
product: C/C=C(\CC(C)N)C(C)=S.Cl
barrier: 59 kcal/mol
reaction energy: +13 kcal/mol

reactant: CC[C@](Cl)(C[C@H](C)N)C(C)=S
product: CC[C@]1(Cl)C[C@@H](N)C[C@]1(C)S
barrier: 64 kcal/mol
reaction energy: -13 kcal/mol

reactant: CC[C@](Cl)(C[C@H](C)N)C(C)=S
product: C=CCC(Cl)(CC)C(C)=S.N
barrier: 83 kcal/mol
reaction energy: +16 kcal/mol